Computed reactions, easiest found (gas phase, no zero-point energy; reactants and products apart; from a machine-learned potential)

reactant: N#CCCl.c1cc[nH]c1
product: ClCC1=N[C@H]2C=C[C@@H]1N2
barrier: 147 ± 3 kJ/mol
reaction energy: 75 ± 3 kJ/mol

reactant: N#CCCl.c1cc[nH]c1
product: Cl.N#CCc1cc[nH]c1
barrier: 183 ± 3 kJ/mol
reaction energy: -56 ± 3 kJ/mol

reactant: N#CCCl.c1cc[nH]c1
product: N=C(CCl)C1C=CN=C1
barrier: 195 ± 3 kJ/mol
reaction energy: 22 ± 3 kJ/mol

reactant: N#CCCl.c1cc[nH]c1
product: ClC=C=NC1CC=CN1
barrier: 200 ± 3 kJ/mol
reaction energy: 112 ± 3 kJ/mol

reactant: N#CCCl.c1cc[nH]c1
product: N=C(CCl)C1C=CC=N1
barrier: 206 ± 3 kJ/mol
reaction energy: 7 ± 3 kJ/mol

reactant: N#CCCl.c1cc[nH]c1
product: ClC=C=NC1C=CNC1
barrier: 214 ± 3 kJ/mol
reaction energy: 130 ± 3 kJ/mol

reactant: N#CCCl.c1cc[nH]c1
product: N#C[C@H](Cl)[C@@H]1C=CCN1
barrier: 218 ± 3 kJ/mol
reaction energy: 6 ± 3 kJ/mol

reactant: N#CCCl.c1cc[nH]c1
product: N=C(CCl)n1cccc1
barrier: 263 ± 3 kJ/mol
reaction energy: -54 ± 3 kJ/mol

reactant: N#CCCl.c1cc[nH]c1
product: ClC/C=N/C1C=CN=C1
barrier: 276 ± 3 kJ/mol
reaction energy: 66 ± 3 kJ/mol

reactant: N#CCCl.c1cc[nH]c1
product: N=C(CCl)c1ccc[nH]1
barrier: 299 ± 9 kJ/mol
reaction energy: -79 ± 3 kJ/mol